Isomers by computed energy, kcal/mol (gas phase, electronic energies; best shapes found; from a machine-learned potential, ±0.6 kcal/mol)

isomer,energy
CC1CC(=O)C(F)=C1Cl,0
CC1=C(Cl)C(F)=C(O)C1,12
CC1C=C(O)C(F)=C1Cl,13
CC1=CC(O)=C(F)C1Cl,14
CC1(Cl)C=CC(O)=C1F,15
OC1=C(F)[C@]2(Cl)C[C@@H]2C1,24